Calculated start, saddle point and product (gas phase, no zero-point energy; ±0.03 eV)

CC(C)C#CO[C@H]1C[C@H]1C → C=CC(C)C(=C=O)C(C)C

Start (Å)
C 0.6 -1.8 2.2
C 0.2 -2.4 0.8
C 1.3 -3.4 0.4
C -0.0 -1.3 -0.1
C -0.2 -0.4 -0.9
O -0.4 0.5 -1.8
C 0.3 1.7 -1.5
C -0.4 3.0 -2.0
C -0.4 2.7 -0.5
C -1.6 2.3 0.2
H 1.5 -1.2 2.1
H -0.2 -1.1 2.5
H 0.7 -2.6 2.9
H -0.8 -2.9 0.9
H 2.2 -2.9 0.3
H 1.4 -4.2 1.1
H 1.0 -3.8 -0.6
H 1.3 1.6 -1.6
H 0.2 3.8 -2.4
H -1.4 2.8 -2.5
H 0.3 3.2 0.0
H -2.2 3.2 0.5
H -2.3 1.7 -0.5
H -1.4 1.7 1.1

Saddle point (Å), 2.10 eV above the start
C 0.6 -1.0 2.1
C 0.3 -1.9 0.9
C 1.3 -2.9 0.6
C 0.0 -1.0 -0.3
C -0.1 -0.6 -1.5
O -0.2 0.1 -2.5
C 0.2 1.7 -1.6
C -0.5 2.8 -2.0
C -0.3 1.6 -0.3
C -1.7 1.5 0.1
H 1.5 -0.5 1.9
H -0.2 -0.3 2.3
H 0.8 -1.7 3.0
H -0.7 -2.4 1.1
H 2.3 -2.4 0.4
H 1.5 -3.6 1.5
H 1.1 -3.5 -0.2
H 1.2 1.6 -1.8
H 0.0 3.6 -2.5
H -1.5 3.0 -1.9
H 0.4 1.8 0.5
H -2.1 2.4 0.5
H -2.4 1.2 -0.7
H -1.9 0.7 0.9

Product (Å), -1.91 eV from the start
C 1.0 -0.9 2.0
C 0.2 -1.4 0.7
C 0.8 -2.7 0.2
C 0.3 -0.3 -0.3
C 0.6 -0.6 -1.5
O 1.0 -0.9 -2.6
C 0.1 2.0 -1.2
C -0.8 2.7 -1.9
C -0.2 1.1 -0.0
C -1.7 1.1 0.4
H 2.1 -0.7 1.7
H 0.6 -0.0 2.4
H 1.0 -1.7 2.7
H -0.8 -1.6 1.0
H 1.9 -2.6 -0.1
H 0.8 -3.5 1.0
H 0.3 -3.0 -0.7
H 1.1 2.1 -1.5
H -0.5 3.3 -2.7
H -1.9 2.7 -1.6
H 0.4 1.5 0.8
H -2.0 2.1 0.7
H -2.3 0.7 -0.4
H -1.8 0.5 1.3

Changing bonds at start, saddle and product (Å; atoms numbered as listed): O6–C7 1.42, 1.80, 3.37; C8–C9 1.51, 2.17, 2.53; C4–C9 4.01, 2.61, 1.52


CCC1COC=C1N=N → CC[C@@H]1C[C@@]1(C=O)N=N ([1,3] shift of a group)

Start (Å)
C 1.7 1.1 -0.8
C 0.3 0.5 -1.2
C -0.2 -0.6 -0.4
C -1.7 -0.9 -0.8
O -2.5 -0.1 0.1
C -1.8 0.1 1.2
C -0.5 -0.1 1.1
N 0.3 -0.0 2.2
N 1.5 -0.5 1.9
H 1.6 1.6 0.2
H 2.1 1.8 -1.5
H 2.4 0.3 -0.7
H -0.4 1.3 -1.3
H 0.4 0.1 -2.3
H 0.4 -1.5 -0.4
H -1.9 -2.0 -0.6
H -1.9 -0.6 -1.8
H -2.4 0.6 2.0
H 2.0 -0.3 2.8

Saddle point (Å), 1.95 eV above the start
C 1.6 1.3 -0.8
C 0.3 0.6 -1.3
C -0.1 -0.6 -0.5
C -1.3 -1.3 -0.9
O -2.7 0.3 0.3
C -1.8 0.4 1.1
C -0.6 -0.2 0.9
N 0.2 -0.4 2.0
N 1.2 -1.2 1.9
H 1.3 1.7 0.2
H 1.9 2.1 -1.4
H 2.4 0.6 -0.7
H -0.5 1.3 -1.4
H 0.6 0.2 -2.3
H 0.7 -1.3 -0.2
H -1.6 -2.2 -0.4
H -1.9 -0.9 -1.7
H -2.0 1.1 2.0
H 1.8 -1.1 2.7

Product (Å), 0.22 eV from the start
C 1.3 1.7 -1.0
C 0.3 0.6 -1.5
C 0.2 -0.5 -0.5
C -1.0 -1.4 -0.3
O -2.2 1.3 0.2
C -1.4 0.8 1.0
C -0.6 -0.4 0.8
N -0.1 -0.9 2.0
N 0.5 -2.0 1.9
H 0.9 2.1 -0.1
H 1.3 2.5 -1.7
H 2.3 1.3 -0.8
H -0.7 1.0 -1.7
H 0.7 0.2 -2.4
H 1.2 -1.0 -0.2
H -0.8 -2.4 -0.1
H -1.9 -1.1 -0.9
H -1.3 1.2 2.0
H 0.9 -2.2 2.9

Bond lengths, start to saddle to product (Å; atoms in order): C4–O5 1.46, 2.44, 2.95; C4–C7 2.31, 2.26, 1.52


CC1(C=N)CON1CN → C/C(=C\N)CO/N=C/N

Start (Å)
C 1.3 -0.7 1.2
C 0.6 -0.5 -0.1
C -0.7 -1.3 -0.3
N -1.3 -2.0 0.6
C 1.4 -0.5 -1.4
O 0.8 0.7 -1.8
N 0.4 1.0 -0.4
C -1.0 1.5 -0.4
N -1.4 1.6 0.9
H 2.1 -0.0 1.3
H 0.6 -0.4 2.0
H 1.6 -1.7 1.4
H -1.0 -1.3 -1.3
H -0.8 -1.9 1.5
H 1.3 -1.3 -2.1
H 2.5 -0.3 -1.2
H -1.0 2.4 -1.0
H -1.7 0.8 -0.9
H -1.0 2.4 1.4
H -2.4 1.7 1.0

Saddle point (Å), 2.09 eV above the start
C 1.3 -1.1 1.2
C 0.7 -0.9 -0.2
C -0.6 -1.4 -0.5
N -1.7 -1.1 0.2
C 1.5 -0.4 -1.4
O 0.7 0.8 -1.6
N 0.3 1.0 -0.3
C -1.0 1.4 -0.2
N -1.3 2.1 1.0
H 2.0 -0.2 1.4
H 0.6 -1.2 2.0
H 1.9 -2.0 1.2
H -0.8 -1.5 -1.6
H -1.4 -1.0 1.2
H 1.5 -1.1 -2.2
H 2.5 -0.2 -1.1
H -1.4 1.6 -1.1
H -1.7 0.1 0.0
H -0.8 3.0 1.0
H -2.3 2.2 1.1

Product (Å), -0.96 eV from the start
C 0.2 -1.0 1.3
C -0.0 -1.3 -0.1
C -0.7 -2.3 -0.5
N -1.2 -3.3 0.3
C 0.6 -0.4 -1.1
O 0.0 0.9 -1.2
N 0.7 1.8 -0.3
C 0.1 2.9 -0.4
N 0.5 4.0 0.5
H 0.4 0.1 1.5
H -0.7 -1.2 1.9
H 1.0 -1.5 1.8
H -0.8 -2.5 -1.6
H -1.4 -3.0 1.3
H 0.5 -0.8 -2.1
H 1.7 -0.2 -1.0
H -0.7 3.2 -1.0
H -2.1 -3.7 -0.1
H 1.4 3.8 1.0
H 0.5 4.9 0.1

Changing bonds at start, saddle and product (Å; atoms numbered as listed): C2–N7 1.50, 1.89, 3.14; C8–H18 1.09, 1.42, 7.06; N4–H18 3.25, 1.27, 1.01